Substituent effects on [R]COP(=O)(O)OP(=O)(O)O, computed (gas phase, no zero-point energy; closed-shell steps only; lowest routes found; ±0.9 kcal/mol)

R = fluoro: O=P(O)(O)OP(=O)(O)OCF → O=P1(O)OC(F)P(O)(O)(O)O1

| R | barrier (kcal/mol) | reaction energy (kcal/mol) |
|---|---|---|
| mercapto | 64.2 | +31.0 |
| trifluoromethoxy | 67.3 | +32.5 |
| acetoxy | 68.8 | +31.8 |
| fluoro | 69.6 | +29.8 |
| ethyl | 71.6 | +25.3 |